Calculated reactions, lowest barriers found (electronic energies, gas phase; products apart; closed-shell steps only; from a machine-learned potential, ±0.4 kcal/mol)

O=C(O)c1cc(=O)cco1
- O=C1C=COC2(C1)OC2=O: barrier 64.6 kcal/mol, ΔE 34.4 kcal/mol
- O=C=O.O=c1ccocc1: barrier 74.5 kcal/mol, ΔE -7.2 kcal/mol
- C#C.O=C=CC(=O)C(=O)O: barrier 79.1 kcal/mol, ΔE 59.3 kcal/mol
- C#CC(=O)O.O=C=CC=O: barrier 87.5 kcal/mol, ΔE 59.6 kcal/mol